Easiest reactions found, calculated (gas phase, electronic energies; products apart; machine-learned potential, ±0.018 eV)

{"reactant": "N#CC1(N)NN1", "reactions_ev": [{"product": "N#C[C-](N)[NH+]=N", "barrier": 1.42, "reaction_energy": -0.09, "type": "ring opening"}, {"product": "N.N#CC1=NN1", "barrier": 2.44, "reaction_energy": 1.5, "type": "loss of ammonia"}, {"product": "NC1=NN1.[C-]#[NH+]", "barrier": 2.7, "reaction_energy": 1.79}, {"product": "N=C1N2NC12N", "barrier": 4.2, "reaction_energy": 1.4}]}